Computed reactions, easiest found (gas phase, no zero-point energy; products apart; closed-shell steps only; from a machine-learned potential)

Start: CCCC1OC1(C)C

| product | barrier (kcal/mol) | reaction energy (kcal/mol) |
|---|---|---|
| CCCC(=O)C(C)C | 59.4 ± 2.0 | -21.8 ± 0.3 |
| C=C(C)C(O)CCC | 60.5 ± 0.4 | -6.1 ± 0.3 |
| CC/C=C/C(C)(C)O | 62.1 ± 0.3 | -8.9 ± 0.3 |
| CC/C=C\C(C)(C)O | 66.3 ± 0.3 | -6.2 ± 0.3 |
| CCCC(C)C(C)=O | 67.6 ± 2.0 | -21.6 ± 0.3 |
| C[C@H]1C[C@@H]1C(C)(C)O | 71.4 ± 0.3 | -3.7 ± 0.3 |

Start: CCCS[C@H](CNC)[C@@H](C)N

| product | barrier (kcal/mol) | reaction energy (kcal/mol) |
|---|---|---|
| C.CCCSC(C=N)CNC | 88.8 ± 2.1 | 17.4 ± 0.8 |

Start: C=C1[C@H]2[C@H](C)[C@@H]12

| product | barrier (kcal/mol) | reaction energy (kcal/mol) |
|---|---|---|
| C=C=C/C=C/C | 39.4 ± 0.2 | -21.6 ± 0.3 |
| C=C1C=C(C)C1 | 55.6 ± 2.0 | -25.9 ± 0.2 |
| C#C[C@H]1C[C@@H]1C | 78.3 ± 2.0 | -11.6 ± 0.2 |
| C=CC1CC1=C | 89.6 ± 0.3 | -11.4 ± 0.2 |

Start: CCN(C)[C@H](N)[C@@H](C)OC

| product | barrier (kcal/mol) | reaction energy (kcal/mol) |
|---|---|---|
| C=C.CN[C@H](N)[C@@H](C)OC | 68.0 ± 0.7 | 17.8 ± 0.7 |
| C=CC(N)N(C)CC.CO | 68.8 ± 0.7 | 19.7 ± 0.7 |

Start: CC(F)C(=O)Br

| product | barrier (kcal/mol) | reaction energy (kcal/mol) |
|---|---|---|
| Br.CC(F)=C=O | 52.9 ± 0.5 | 41.2 ± 0.5 |
| CC(Br)C(=O)F | 55.2 ± 0.4 | -8.4 ± 0.4 |
| C=CC(=O)Br.F | 66.9 ± 0.4 | 11.7 ± 0.4 |
| CC(F)Br.[C-]#[O+] | 67.3 ± 0.5 | 7.2 ± 0.4 |
| Br.O=C1CC1F | 77.5 ± 0.5 | 55.9 ± 0.5 |
| C/C(F)=C(\O)Br | 80.2 ± 0.4 | 19.0 ± 0.4 |

Start: CC(C)CC(C)(C)NN

| product | barrier (kcal/mol) | reaction energy (kcal/mol) |
|---|---|---|
| C.C/C(CC(C)C)=N\N | 98.2 ± 0.6 | 3.9 ± 0.6 |